[R]CC(=O)SC with silane: calculated barriers for 6 substituents R (electronic energies, gas phase; relative to separate molecules; closed-shell steps only; lowest routes found; machine-learned potential, ±3 kJ/mol)

R = fluoromethyl: CSC(=O)CCF.[SiH4] → O=C(CCF)SC[SiH3].[H][H]

barrier, kJ/mol
CSC(=O)CC1CCC1.[SiH4] → O=C(CC1CCC1)SC[SiH3].[H][H]: 321
CCC(=O)SC.[SiH4] → CCC(=O)SC[SiH3].[H][H]: 330
CSC(C)=O.[SiH4] → CC(=O)SC[SiH3].[H][H]: 331
CSC(=O)CNC(C)=O.[SiH4] → CC(=O)NCC(=O)SC[SiH3].[H][H]: 332
CSC(=O)CCF.[SiH4] → O=C(CCF)SC[SiH3].[H][H]: 335
CSC(=O)CCCO.[SiH4] → O=C(CCCO)SC[SiH3].[H][H]: 343